Loss of hydrogen cyanide, calculated (electronic energies, gas phase; closed-shell steps only; from a machine-learned potential)

barrier in kcal/mol
N[C@]12C[C@H]1[C@H](F)C=NO2>>C#N.NC(=O)C/C=C/F  27.5 ± 0.7
CC1NCCCN1SC#N>>C#N.CC1=[N+]([S-])CCCN1  43.6 ± 0.7
N#CCc1cnn[nH]1>>C#N.C=C1C=NN=N1  93.0 ± 2.1
C[SiH2]/C=C(\C)CC=N>>C#N.C=C(C)C[SiH2]C  41.9 ± 0.6
C[SiH2]/C=C(\C)CC=N>>C#N.C[SiH2]C=C(C)C  95.7 ± 0.7
C=NC(C)(C=O)C1=NC1>>C#N.C/C(C=O)=C1/CN1  41.6 ± 0.6